Calculated reactions, lowest barriers found (gas phase, no zero-point energy; products apart, ions in contact; closed-shell steps only)

**OCC(O)N(O)CF**
→ O.OC/C(O)=N/CF: ΔE = -30.5 ± 0.6 kcal/mol, barrier 66.5 ± 0.6 kcal/mol  (loss of water)
→ O=CCO.ONCF: ΔE = 16.2 ± 0.6 kcal/mol, barrier 74.9 ± 0.6 kcal/mol
→ C=C(O)N(O)CF.O: ΔE = 11.9 ± 0.6 kcal/mol, barrier 83.6 ± 0.6 kcal/mol  (loss of water)
→ ONC(O)COCF: ΔE = 4.7 ± 0.6 kcal/mol, barrier 91.8 ± 0.6 kcal/mol


**CNC(C)(C)C(=O)C(C)OC**
→ C/C=C(\O)C(C)(C)NC.C=O: ΔE = 14.8 ± 0.8 kcal/mol, barrier 61.1 ± 0.8 kcal/mol  (loss of formaldehyde)
→ CN=C(C)C.COC(C)C=O: ΔE = 19.6 ± 0.8 kcal/mol, barrier 98.8 ± 0.8 kcal/mol


**CN(SS)C(C)(CS)NO**
→ C[NH+](S[S-])C(C)(CS)NO: ΔE = 12.9 ± 0.7 kcal/mol, barrier 32.8 ± 0.7 kcal/mol  ([1,3] hydrogen shift)
→ C/N=[S+]\S.CC(=N)CS.[OH-]: ΔE = 55.2 ± 2.1 kcal/mol, barrier 63.7 ± 2.1 kcal/mol
→ C[NH+](SS)C(C)(CS)[N-]O: ΔE = 59.9 ± 0.7 kcal/mol, barrier 65.7 ± 0.7 kcal/mol  ([1,3] hydrogen shift)


**C=C(C#CC)C(S)ON**
→ C=C(C#CC)C=S.NO: ΔE = 14.9 ± 0.6 kcal/mol, barrier 42.0 ± 0.6 kcal/mol
→ CC#C[C@@]1(C)S[C@@H]1ON: ΔE = -2.4 ± 0.6 kcal/mol, barrier 52.7 ± 2.1 kcal/mol
→ CC#C[C@@]1(C)S[C@H]1ON: ΔE = -1.8 ± 0.6 kcal/mol, barrier 54.5 ± 2.1 kcal/mol
→ C=C1/C(=C\C)SC1ON: ΔE = -14.4 ± 0.6 kcal/mol, barrier 63.5 ± 0.7 kcal/mol
→ C=C=C=C(C)C(S)ON: ΔE = 9.9 ± 0.6 kcal/mol, barrier 72.2 ± 0.6 kcal/mol  ([1,5] hydrogen shift)